Calculated reaction energies (electronic energies, gas phase; products apart; closed-shell steps only; from a machine-learned potential)

Reactant: CC1=C2CNOC2C1
Product: C=C(C)C1=CONC1
Reaction energy: -25.5 ± 0.6 kcal/mol

Reactant: CC1=C2CNOC2C1
Product: C=C1CC(ON)C1=C
Reaction energy: -1.1 ± 0.6 kcal/mol

Reactant: N=C1OCNCC1=C=C=S
Product: C=NCC(=C=C=S)C(N)=O
Reaction energy: -7.9 ± 0.7 kcal/mol

Reactant: N=C1OCNCC1=C=C=S
Product: O=C1NCNCC1=C=C=S
Reaction energy: -15.7 ± 0.7 kcal/mol

Reactant: N=C1OCNCC1=C=C=S
Product: N=C=C(C=C=S)CNC=O
Reaction energy: -10.0 ± 0.7 kcal/mol

Reactant: N=C1OCNCC1=C=C=S
Product: N=C1OCN2CC12C=C=S
Reaction energy: -1.2 ± 0.7 kcal/mol

Reactant: N=C1OCNCC1=C=C=S
Product: N#COCNCC#CC=S
Reaction energy: +22.1 ± 0.7 kcal/mol

Reactant: N=C1OCNCC1=C=C=S
Product: C=C(C=C=S)C(=N)OC=N
Reaction energy: -7.4 ± 0.7 kcal/mol

Reactant: CNSB(C)C(C)(C)C
Product: CNB(C)SC(C)(C)C
Reaction energy: -38.6 ± 0.6 kcal/mol

Reactant: CN(N)C(P)N=S
Product: CN=N.P/C=N\S
Reaction energy: -1.4 ± 2.1 kcal/mol

Reactant: CN(N)C(P)N=S
Product: CN(N)/C=[N+](/P)[S-]
Reaction energy: -22.4 ± 2.1 kcal/mol

Reactant: CN(N)C(P)N=S
Product: CN(N)/C(P)=N/S
Reaction energy: -26.8 ± 2.1 kcal/mol

Reactant: CN1C=C(S)NCCC1
Product: CN1C=C([S-])[NH2+]CCC1
Reaction energy: +15.4 ± 0.6 kcal/mol

Reactant: CN1C=C(S)NCCC1
Product: CN1C=C([SH2+])[N-]CCC1
Reaction energy: +63.0 ± 0.7 kcal/mol

Reactant: CN1C=C(S)NCCC1
Product: CN1C=C=NCCC1.S
Reaction energy: +42.7 ± 0.6 kcal/mol

Reactant: CN1C=C(S)NCCC1
Product: C=CCN/C(S)=C\NC
Reaction energy: +14.1 ± 0.6 kcal/mol

Reactant: N/C(Cl)=C1/CC1CF
Product: Cl.N=C=C1CC1CF
Reaction energy: +23.5 ± 0.6 kcal/mol

Reactant: N/C(Cl)=C1/CC1CF
Product: C=CC(=C)C(=N)Cl.F
Reaction energy: -11.0 ± 0.6 kcal/mol

Reactant: N/C(Cl)=C1/CC1CF
Product: C=CC/C(F)=C(/N)Cl
Reaction energy: -13.1 ± 0.6 kcal/mol

Reactant: N/C(Cl)=C1/CC1CF
Product: C=C1C/C1=C(/N)Cl.F
Reaction energy: +20.5 ± 0.6 kcal/mol